Easiest reactions found, calculated (gas phase, no zero-point energy; reactants and products apart; closed-shell steps only)

reactant: N#CC#CN1CC1
product: N#C/C=[C-]/[N+]1=CC1
reaction energy: 41.6 ± 0.5 kcal/mol
barrier: 80.8 ± 0.5 kcal/mol

reactant: N#CC#CN1CC1
product: N=C=C=C1C2CN12
reaction energy: 37.7 ± 0.5 kcal/mol
barrier: 89.5 ± 0.5 kcal/mol

* * *

reactant: C[C@@H]1C(=S)CC[C@]1(C)F
product: CC1=C(S)CCC1(C)F
reaction energy: 0.4 ± 0.6 kcal/mol
barrier: 51.4 ± 0.6 kcal/mol

reactant: C[C@@H]1C(=S)CC[C@]1(C)F
product: C=C1CCC(=S)C1C.F
reaction energy: 19.1 ± 0.6 kcal/mol
barrier: 56.9 ± 0.6 kcal/mol

reactant: C[C@@H]1C(=S)CC[C@]1(C)F
product: C[C@@H]1C(S)=CC[C@]1(C)F
reaction energy: 4.3 ± 0.6 kcal/mol
barrier: 62.7 ± 0.7 kcal/mol

reactant: C[C@@H]1C(=S)CC[C@]1(C)F
product: C=C(F)CC/C(S)=C\C
reaction energy: 25.5 ± 0.6 kcal/mol
barrier: 63.9 ± 0.7 kcal/mol

reactant: C[C@@H]1C(=S)CC[C@]1(C)F
product: C[C@]1(F)CC[C@@]2(S)C[C@H]21
reaction energy: 11.3 ± 0.6 kcal/mol
barrier: 69.1 ± 0.6 kcal/mol

* * *

reactant: C[C@@]1([C@@H](F)S)NCCN=NO1
product: C[C@@]1([C@@H](F)S)NCCO1.N#N
reaction energy: -74.1 ± 0.8 kcal/mol
barrier: 30.8 ± 2.1 kcal/mol

reactant: C[C@@]1([C@@H](F)S)NCCN=NO1
product: C=CN[C@](C)(O)[C@@H](F)S.N#N
reaction energy: -68.4 ± 0.8 kcal/mol
barrier: 31.2 ± 2.2 kcal/mol

reactant: C[C@@]1([C@@H](F)S)NCCN=NO1
product: C/C(=N\CCNN=O)C(F)S
reaction energy: 0.3 ± 0.8 kcal/mol
barrier: 37.3 ± 0.8 kcal/mol

reactant: C[C@@]1([C@@H](F)S)NCCN=NO1
product: CC1(C=S)NCCN=NO1.F
reaction energy: 11.6 ± 0.8 kcal/mol
barrier: 49.3 ± 0.8 kcal/mol

reactant: C[C@@]1([C@@H](F)S)NCCN=NO1
product: C=NNO[C@@](C)(N=C)[C@@H](F)S
reaction energy: 24.1 ± 0.8 kcal/mol
barrier: 56.0 ± 0.8 kcal/mol

* * *

reactant: C=C=CPC.N=C(F)C#CS
product: C=CC(PC)C(=C=S)C(=N)F
reaction energy: -52.5 ± 0.8 kcal/mol
barrier: 15.9 ± 0.8 kcal/mol

reactant: C=C=CPC.N=C(F)C#CS
product: CP/C=C\CC(=C=S)C(=N)F
reaction energy: -53.4 ± 0.8 kcal/mol
barrier: 17.6 ± 0.8 kcal/mol

reactant: C=C=CPC.N=C(F)C#CS
product: CP/C=C(\C)C(=C=S)C(=N)F
reaction energy: -56.5 ± 0.8 kcal/mol
barrier: 19.3 ± 0.8 kcal/mol

reactant: C=C=CPC.N=C(F)C#CS
product: C=C(CPC)C(=C=S)C(=N)F
reaction energy: -55.5 ± 0.8 kcal/mol
barrier: 20.2 ± 0.8 kcal/mol

reactant: C=C=CPC.N=C(F)C#CS
product: C=C(/C=P/C)/C(=C/S)C(=N)F
reaction energy: -60.4 ± 0.8 kcal/mol
barrier: 22.5 ± 0.8 kcal/mol

reactant: C=C=CPC.N=C(F)C#CS
product: CPC#CC/C(=C/S)C(=N)F
reaction energy: -44.4 ± 0.8 kcal/mol
barrier: 28.1 ± 0.8 kcal/mol

reactant: C=C=CPC.N=C(F)C#CS
product: CP/C(C)=C/C(=C=S)C(=N)F
reaction energy: -56.2 ± 0.8 kcal/mol
barrier: 43.5 ± 0.9 kcal/mol

* * *

reactant: C=C(Cl)C(F)Br
product: F/C=C(\Cl)CBr
reaction energy: 0.5 ± 0.4 kcal/mol
barrier: 46.8 ± 2.0 kcal/mol

reactant: C=C(Cl)C(F)Br
product: F[C@@H]1C[C@]1(Cl)Br
reaction energy: 14.4 ± 0.4 kcal/mol
barrier: 65.3 ± 2.1 kcal/mol

reactant: C=C(Cl)C(F)Br
product: C/C(Cl)=C(/F)Br
reaction energy: 1.2 ± 0.4 kcal/mol
barrier: 82.2 ± 0.5 kcal/mol

reactant: C=C(Cl)C(F)Br
product: C=C(F)C(Cl)Br
reaction energy: 1.9 ± 0.4 kcal/mol
barrier: 83.1 ± 0.4 kcal/mol

reactant: C=C(Cl)C(F)Br
product: C=C=C(F)Br.Cl
reaction energy: 35.8 ± 0.4 kcal/mol
barrier: 85.4 ± 0.4 kcal/mol

reactant: C=C(Cl)C(F)Br
product: FC(Br)/C=C\Cl
reaction energy: -0.2 ± 0.4 kcal/mol
barrier: 104.1 ± 0.4 kcal/mol

reactant: C=C(Cl)C(F)Br
product: C=CC(F)(Cl)Br
reaction energy: 2.1 ± 0.4 kcal/mol
barrier: 104.1 ± 0.4 kcal/mol

* * *

reactant: N[C@@H](O)[C@H](Cl)C(=O)F
product: N.O=CC(Cl)C(=O)F
reaction energy: 17.1 ± 0.6 kcal/mol
barrier: 38.7 ± 0.6 kcal/mol

reactant: N[C@@H](O)[C@H](Cl)C(=O)F
product: N=CC(Cl)C(=O)F.O
reaction energy: 16.7 ± 0.6 kcal/mol
barrier: 61.2 ± 0.6 kcal/mol